[R]c1cnco1 ([1,2] hydrogen shift): calculated barriers for 10 substituents R (electronic energies, gas phase; closed-shell steps only; lowest routes found; machine-learned potential, ±0.6 kcal/mol)

R = methoxycarbonyl: COC(=O)c1cnco1 → COC(=O)c1c[nH+][c-]o1

barrier, kcal/mol
C#Cc1cnco1 → C#Cc1c[nH+][c-]o1: 75.6
CCc1cnco1 → CCc1c[nH+][c-]o1: 73.8
C=C(C)c1cnco1 → C=C(C)c1c[nH+][c-]o1: 74.5
O=C(O)c1cnco1 → O=C(O)c1c[nH+][c-]o1: 77.6
CSc1cnco1 → CSc1c[nH+][c-]o1: 74.4
CC(=O)c1cnco1 → CC(=O)c1c[nH+][c-]o1: 78.4
COC(=O)c1cnco1 → COC(=O)c1c[nH+][c-]o1: 77.0
Brc1cnco1 → Brc1c[nH+][c-]o1: 74.7
FC(F)(F)c1cnco1 → FC(F)(F)c1c[nH+][c-]o1: 76.6
CC(=O)Nc1cnco1 → CC(=O)Nc1c[nH+][c-]o1: 77.4